Calculated relative energies of isomers, kcal/mol (gas phase, no zero-point energy; best shapes found; ±0.5 kcal/mol)

| isomer | energy |
|---|---|
| C=C1SCOP1Br | 0.0 |
| C/C(=P\Br)SC=O | 14.3 |
| C/C(=P/Br)SC=O | 16.1 |
| Br/P=C1/COCS1 | 19.8 |
| BrCC1=POCS1 | 20.0 |
| C=C(PBr)SC=O | 21.7 |
| BrC12CP1OCS2 | 28.9 |

| isomer | energy |
|---|---|
| CC(N=C=O)OC(=O)F | 0.0 |
| C/C=N/C(=O)OC(=O)F | 10.5 |
| CC1C(=O)N1OC(=O)F | 78.2 |